Loss of hydrogen cyanide: 10 computed examples (gas phase, no zero-point energy; products apart; closed-shell steps only)

(barrier, reaction energy; kcal/mol)
CC#CC(O)(C=N)CC → C#N.CC=C=C(O)CC: 42.7 ± 0.6, 10.9 ± 0.7
N=CC1(F)CCN=C1Cl → C#N.FC1=C(Cl)NCC1: 48.0 ± 0.6, 22.4 ± 0.6
N=COC(=O)CC#CO → C#N.O=C(O)CC#CO: 25.7 ± 0.6, 2.7 ± 0.6
CCOC(C)(F)CC=N → C#N.CCOC(C)(C)F: 101.2 ± 0.7, 7.7 ± 0.6
C=C(N)SC=N → C#N.CC(N)=S: 24.2 ± 0.4, -6.6 ± 0.4
C=NC(C)(F)C(=O)F → C#N.C/C(F)=C(\O)F: 61.6 ± 0.6, 31.6 ± 0.6
C=NC(C)(F)C(=O)F → C#N.C/C(F)=C(/O)F: 62.5 ± 0.6, 29.2 ± 0.6
C[C@@H]1C[C@@H](CC=N)C1 → C#N.C[C@@H]1C[C@@H](C)C1: 101.5 ± 0.6, 8.6 ± 0.6
COC/N=C(\C#N)NC=O → C#N.COCN=C=NC=O: 61.1 ± 0.7, 24.9 ± 0.7
C=NCC(C)(C#N)CBr → C#N.C=N/C=C(/C)CBr: 90.3 ± 2.1, 23.2 ± 0.6